Loss of methane, calculated (gas phase, electronic energies; products apart; closed-shell steps only)

(barrier, reaction energy; kcal/mol)
CN(C(=O)CO)C1=CN1>>C.O=C(CO)/N=C1C=N\1  68.2 ± 2.1  -7.4 ± 0.6
CS/C(C)=C\CC1=CC1>>C.CC(=S)/C=C\C1=CC1  68.8 ± 0.7  12.1 ± 0.6
CCC(C)([SiH3])CC(=O)OC>>C.CCC1(C)CC(=O)O[SiH2]1  78.8 ± 0.7  -32.3 ± 0.7
CC[C@H]1C[C@H](C)/C(=N\C)O1>>C.C=NC1=CCC(CC)O1  87.3 ± 0.7  25.8 ± 0.7
CC1(C)[NH2+]/C1=C(/[O-])Br>>C.CC1=C(C(=O)Br)N1  80.2 ± 0.6  26.1 ± 0.6
C[C@H](O)O[C@@H]1[C@@H](C)N1C>>C.C[C@@H]1[C@@H](OC=O)N1C  90.9 ± 0.6  1.8 ± 0.6
CONP(C)O>>C.CONP=O  64.9 ± 0.4  7.9 ± 0.4
CCC(P)C(C)=N>>C.CCC(P)C#N  100.6 ± 0.5  4.7 ± 0.5
COC1(C)CCCC1>>C.COC1=CCCC1  111.7 ± 0.3  15.5 ± 0.3
CCC(C)(C)C(C)=C(C)C>>C.C=C(C)/C(C)=C(/C)CC  78.9 ± 0.4  12.7 ± 0.4
CC(O)CON(C)C>>C.CN(C)OCC=O  94.4 ± 2.1  16.3 ± 0.6
CC(C)[C@H](S)N(C)[C@@H](C)CN>>C.CC(C)C(S)N(C)/C=C/N  90.0 ± 2.1  15.6 ± 0.8
CC/C(F)=C(/C)CBr>>C.C=C(F)/C(C)=C\Br  83.3 ± 2.1  24.9 ± 0.6
CONP(C)O>>C.CO/N=P/O  85.3 ± 0.4  19.3 ± 0.4
C/C(O)=N/C(C)(C)S>>C.CC(=O)/N=C(\C)S  59.6 ± 0.6  9.9 ± 0.6
C/C=C(/CC)C(C)=S>>C.C=CC(=C=S)CC  82.7 ± 0.6  22.3 ± 0.6
CCC(C)(O)/C(C=O)=C(/C)O>>C.CCC(=O)/C(C=O)=C(/C)O  73.1 ± 0.5  -3.4 ± 0.4